Isomers, calculated energies in kcal/mol (gas phase, no zero-point energy; best shapes found)

| isomer | energy |
|---|---|
| CNC(=O)C(O)CF | 0.0 |
| COC(=N)C(O)CF | 18.8 ± 0.6 |
| C/N=C(/O)C(O)CF | 19.1 ± 0.6 |
| CN[C@@]1(O)O[C@H]1CF | 38.1 ± 0.6 |
| C[NH2+][C@@]1([O-])O[C@H]1CF | 54.5 ± 0.6 |

| isomer | energy |
|---|---|
| CC1=NSC=C(Cl)C1 | 0.0 |
| C=C1C(C)=NSC1Cl | 1.0 ± 0.6 |
| CC1=NSCC=C1Cl | 2.9 ± 0.6 |
| CC1=NS[C@@H]2C[C@]12Cl | 8.7 ± 0.6 |
| CC1=C(Cl)CC=S=N1 | 22.7 ± 0.6 |
| C=C1NS[C@@H]2C[C@]12Cl | 25.1 ± 0.6 |

| isomer | energy |
|---|---|
| CN/C(C)=C(\C)CC=C=O | 0.0 |
| CN[C@@H](C)[C@]1(C)CC1=C=O | 14.8 ± 0.7 |
| CN/C(C)=C(\C)CC#CO | 30.5 ± 0.7 |

| isomer | energy |
|---|---|
| C=C1CCCC(=O)C(C)=N1 | 0.0 |
| C=CCC1OC(=C)N=C1C | 10.5 ± 0.7 |
| C=CCC1=C(C)NC(=C)O1 | 18.0 ± 0.7 |
| C=CC/C(=C\C)OCC#N | 25.1 ± 0.7 |
| C=CC/C(=C/C)OCC#N | 26.3 ± 0.7 |
| C=C=NC(C)C(=O)CC=C | 30.2 ± 0.7 |
| C=C=N[C@@H](C)[C@@H]1C=CCO1 | 32.8 ± 0.7 |
| C=C=NC(C)/C(O)=C\C=C | 34.2 ± 0.7 |

| isomer | energy |
|---|---|
| C=C(/C(=[NH+]/[O-])ON)C(C)(C)O | 0.0 |
| C/C(=C(\N=O)ON)C(C)(C)O | 6.1 ± 0.8 |
| C[C@@H](C(C)(C)O)[C@@]1(N=O)NO1 | 8.7 ± 0.8 |

| isomer | energy |
|---|---|
| O=CC1CC=NC1 | 0.0 |
| O=CC1C=NCC1 | 1.3 ± 0.5 |
| C=NCC(=C)C=O | 19.1 ± 0.5 |
| C=[NH+][CH-]C(=C)C=O | 36.6 ± 0.5 |
| C=C=COCN=C | 55.4 ± 0.5 |

| isomer | energy |
|---|---|
| NC(=O)CSC=C=O | 0.0 |
| NC1(C(=O)C=O)CS1 | 16.0 ± 0.6 |
| NC(=C=O)CSC=O | 20.3 ± 0.6 |
| N[C@@]12CS[C@@H](O1)C2=O | 22.3 ± 0.6 |

| isomer | energy |
|---|---|
| CO/C=C\C(C)C(C)=O | 0.0 |
| C=C(O)C(C)/C=C\OC | 11.2 ± 0.4 |
| C[OH+][CH-][C@@H]1CC(=O)[C@H]1C | 88.9 ± 0.4 |

| isomer | energy |
|---|---|
| Cc1nccc(=O)s1 | 0.0 |
| [C-]#[N+]C1(C)CC(=O)S1 | 27.0 ± 0.6 |
| C[C@@]12N=C[C@@H]1C(=O)S2 | 32.7 ± 0.6 |
| CC1=N[C@@H]2OC(=S)[C@H]12 | 49.9 ± 0.6 |

| isomer | energy |
|---|---|
| C=COC(=O)/N=C\C(C)CC | 0.0 |
| C=COC1=N[C@@H](CC)[C@@H](C)O1 | 2.7 ± 0.8 |
| C=CO/C=N/C(CC)C(C)=O | 12.7 ± 0.8 |